[1,3] shift of a group, calculated (gas phase, no zero-point energy; closed-shell steps only)

(barrier, reaction energy; kJ/mol)
BrC1=CCCO1>>O=C(Br)C1CC1  209 ± 9  -37 ± 2
COCC=C=NN>>C=C/C(=N/N)OC  229 ± 2  -96 ± 2
C/[S+]=C/CO>>C=C[S+](C)O  282 ± 2  24 ± 2
C=CC1C=C1CN>>NCC1=CCC=C1  252 ± 2  -214 ± 2
CC(N)O/C=N/C[SiH3]>>CC(N)N(C=O)C[SiH3]  161 ± 2  -44 ± 2
O=CC([SiH3])C#CCl>>O=CC(Cl)=C=C[SiH3]  227 ± 2  -44 ± 2
C=CC1=C=NC(C)C1>>C=C[C@@]1(C#N)C[C@H]1C  62 ± 9  -223 ± 9
ON1C=C(P)C(P)C1>>O/N=C\[C@@]1(P)C[C@H]1P  331 ± 9  39 ± 2
NCOOC(Br)=C1OO1>>NCOC1(C(=O)Br)OO1  24 ± 9  -373 ± 3
C/C=C(/C)C#CCBr>>C=C=C(Br)/C(C)=C\C  226 ± 9  14 ± 2
N[C@@]1(O)C(=C=O)O[C@H]1F>>NC1=C(C(=O)O)OC1F  205 ± 3  -115 ± 3
CCC(N)/N=C/NS>>CCC(N)N(S)C=N  207 ± 2  -8 ± 2
O=C=C1[C@@]23C=C[C@@]12S3>>O=C1C=CC23SC2=C13  263 ± 9  -86 ± 2
O=C=NC(S)CF>>O=C(S)/N=C/CF  195 ± 2  38 ± 2